Loss of methanol: 10 computed examples (gas phase, no zero-point energy; products apart; closed-shell steps only)

(barrier, reaction energy; kcal/mol)
CO[C@](O)(F)[C@@H](C)CCl | CC(CCl)C(=O)F.CO | 43.2 ± 0.6 | 9.5 ± 0.6
CCC[C@]1(S)CC[C@@H](OC)N1 | CCCC1(S)CCC=N1.CO | 56.9 ± 0.8 | 13.3 ± 0.8
C=C[C@H](C)[C@](O)(CC)OC | C=CC(C)C(=O)CC.CO | 47.4 ± 0.4 | 12.1 ± 0.4
COC(O)(C=N)N=O | CO.N=CC(=O)N=O | 51.0 ± 0.6 | 20.0 ± 2.1
COC(=O)CNOC(C)=O | CC(=O)ONC=C=O.CO | 76.7 ± 0.7 | 45.1 ± 0.7
CCSC(CC)(OC)N(C)C | C/C=C(/SCC)N(C)C.CO | 62.2 ± 0.8 | 16.8 ± 0.8
COC(S)=C(N)N | CO.NC(N)=C=S | 43.9 ± 0.5 | 30.4 ± 0.5
CCC(CB(O)CO)NC | CCC(CB=O)NC.CO | 92.8 ± 0.7 | 15.8 ± 0.7
CC#CCCC(O)OC | CC#CCCC=O.CO | 47.3 ± 0.4 | 15.8 ± 0.4
COC(O)/N=C(\C)CS | C=C(CS)/N=C/O.CO | 49.4 ± 0.6 | 16.7 ± 0.6